Lowest calculated barriers found (gas phase, electronic energies; reactants and products apart; closed-shell steps only)

CON/C(C)=C(/C)N
* C=O.CC(=N)C(C)N, energy change -102 ± 2 kJ/mol, Ea = 65 ± 2 kJ/mol
* CC(=N)C(C)=N.CO, energy change -119 ± 2 kJ/mol, Ea = 74 ± 2 kJ/mol

CB(O)CBr.S=CC(S)SS
* CB(O)SC(C=S)SS.CBr, energy change -59 ± 3 kJ/mol, Ea = 191 ± 3 kJ/mol
* CB(O)[C@@H](Br)[C@@H](S)[C@@H](S)SS, energy change -94 ± 3 kJ/mol, Ea = 257 ± 3 kJ/mol

C/C=C1/CC(C)=CCC1=N
* C[C@@H]1[C@@H]2CC(=N)[C@]13C[C@]23C, energy change 253 ± 3 kJ/mol, Ea = 320 ± 9 kJ/mol

C/N=C1/[C@H]2C[C@@H]12.CC1N=C[C]O1
* C/N=C1/[C@H]2C[C@@]12[C@H]1C=N[C@@H](C)O1, energy change -268 ± 4 kJ/mol, Ea = 64 ± 4 kJ/mol

N=C1CCN=C1C=O
* N=C1[C]NCC1.[C-]#[O+], energy change 146 ± 2 kJ/mol, Ea = 280 ± 2 kJ/mol
* N=C1CC=N/C1=C\O, energy change 3 ± 2 kJ/mol, Ea = 354 ± 2 kJ/mol
* NC1=C(C=O)N=CC1, energy change -36 ± 2 kJ/mol, Ea = 357 ± 2 kJ/mol
* N#CCC/N=C/C=O, energy change 21 ± 2 kJ/mol, Ea = 409 ± 2 kJ/mol
* C/C=N\C(=C=N)C=O, energy change 112 ± 2 kJ/mol, Ea = 412 ± 2 kJ/mol
* CC/N=C(\C#N)C=O, energy change 31 ± 2 kJ/mol, Ea = 418 ± 3 kJ/mol

BrC1=CC1Br.C/C(S)=C/O
* CC(=S)[C@@H](O)[C@H]1[C@H](Br)[C@@H]1Br, energy change -196 ± 3 kJ/mol, Ea = 56 ± 3 kJ/mol
* CC(=S)[C@@H](O)[C@@]1(Br)C[C@@H]1Br, energy change -191 ± 3 kJ/mol, Ea = 58 ± 3 kJ/mol
* C=C(S)[C@@H](O)[C@H]1[C@H](Br)[C@@H]1Br, energy change -164 ± 3 kJ/mol, Ea = 104 ± 3 kJ/mol

CC1C(=C=O)N1N
* CC(C=C=O)N=N, energy change -130 ± 2 kJ/mol, Ea = 109 ± 9 kJ/mol
* CC(=C=C=O)NN, energy change -130 ± 2 kJ/mol, Ea = 169 ± 2 kJ/mol
* CC1N=C1C(N)=O, energy change -214 ± 2 kJ/mol, Ea = 188 ± 2 kJ/mol
* C=CN(N)C#CO, energy change 57 ± 2 kJ/mol, Ea = 266 ± 2 kJ/mol

C/C(S)=C1\CN1.CP1NC1C#N
* CC(=S)[C@@]1(C(=N)[C@@H]2NP2C)CN1, energy change -102 ± 4 kJ/mol, Ea = 93 ± 4 kJ/mol
* CP1N[C@@H]1C(=N)[C@@](C)(S)C1=NC1, energy change -48 ± 4 kJ/mol, Ea = 105 ± 4 kJ/mol
* CP1N[C@@H]1C(=N)[C@](C)(S)C1=NC1, energy change -63 ± 4 kJ/mol, Ea = 108 ± 4 kJ/mol

CC(C)(O)SN=S
* CC(C)=O.S=NS, energy change 62 ± 9 kJ/mol, Ea = 103 ± 2 kJ/mol
* C=C(C)O.S=NS, energy change 109 ± 9 kJ/mol, Ea = 180 ± 9 kJ/mol
* CC1(C)OSNS1, energy change -24 ± 2 kJ/mol, Ea = 216 ± 2 kJ/mol

CCC(CN)C(C)=O
* C=N.CC/C=C(/C)O, energy change 138 ± 2 kJ/mol, Ea = 188 ± 2 kJ/mol
* CC[C@@H]1CN[C@]1(C)O, energy change 55 ± 2 kJ/mol, Ea = 213 ± 2 kJ/mol
* CC[C@@H](C=N)[C@@H](C)O, energy change 36 ± 2 kJ/mol, Ea = 251 ± 2 kJ/mol
* C/C(O)=C\CN.C=C, energy change 164 ± 2 kJ/mol, Ea = 265 ± 2 kJ/mol
* CC/C=C/N.CC=O, energy change 108 ± 2 kJ/mol, Ea = 280 ± 2 kJ/mol
* C=C(O)C(CC)CN, energy change 54 ± 2 kJ/mol, Ea = 288 ± 2 kJ/mol
* C.CCC1CNC1=O, energy change 40 ± 2 kJ/mol, Ea = 372 ± 2 kJ/mol
* C=N.CCCC(C)=O, energy change 94 ± 2 kJ/mol, Ea = 451 ± 2 kJ/mol

FN1CC/C(=C/Br)C1
* Br/C=C1\C=NCC1.F, energy change -152 ± 2 kJ/mol, Ea = 182 ± 2 kJ/mol
* Br/C=C1/CC=NC1.F, energy change -147 ± 2 kJ/mol, Ea = 194 ± 2 kJ/mol
* FC1C/C(=C/Br)CN1, energy change -198 ± 2 kJ/mol, Ea = 247 ± 2 kJ/mol
* C=C(CBr)C/C=N/F, energy change 10 ± 2 kJ/mol, Ea = 290 ± 9 kJ/mol

COC1=C[C@@]2(C)C[C@@H]12
* COC1=CCC(C)=C1, energy change -187 ± 1 kJ/mol, Ea = 125 ± 9 kJ/mol
* C=C1C(C)=CC1OC, energy change -56 ± 1 kJ/mol, Ea = 267 ± 1 kJ/mol
* COC1=CC=C(C)C1, energy change -182 ± 1 kJ/mol, Ea = 295 ± 1 kJ/mol
* C=C1C=C(OC)C1C, energy change -81 ± 1 kJ/mol, Ea = 306 ± 1 kJ/mol